Computed reactions, easiest found (gas phase, electronic energies; relative to separate molecules; ±3 kJ/mol)

From C=CC(=C)C.N#CCBr
  CC1=CCC(CBr)=NC1   activation energy 120 kJ/mol; ΔE = -119 kJ/mol  ([4+2] cycloaddition)
  C=CC(=C)CC(=N)CBr   activation energy 134 kJ/mol; ΔE = -42 kJ/mol  (addition)
  C=CC(C)(C)N=C=CBr   activation energy 171 kJ/mol; ΔE = 32 kJ/mol  (addition)
  C=CC(=C)C/N=C/CBr   activation energy 188 kJ/mol; ΔE = -11 kJ/mol  (addition)
From CCC(C)([SiH3])/C(=C/N)N=O
  CCC(C)([SiH3])/C(C=N)=N/O   activation energy 10 kJ/mol; ΔE = -30 kJ/mol  ([1,5] hydrogen shift)
  C[C@@]1([SiH3])CC[C@H](N)/C1=N\O   activation energy 292 kJ/mol; ΔE = -91 kJ/mol
From C=CCC/C=C(\C)C#CC
  C=CCC(C)(C#CC)C=C   activation energy 192 kJ/mol; ΔE = 18 kJ/mol  ([3,3] sigmatropic shift)
  CC#CC1(C)C=CCCC1   activation energy 464 kJ/mol; ΔE = -81 kJ/mol